Easiest reactions found, calculated (gas phase, no zero-point energy; relative to separate molecules; products apart, ions in contact; closed-shell steps only; from a machine-learned potential)

Start: CN(CF)PN.O=C=C1COO1
  CN(CF)PNC(=O)C1COO1   Ea = 28 ± 1 kcal/mol, ΔE = -60 ± 1 kcal/mol  (addition)

Start: CCOCC(S)NO
  CCOCC([S-])[NH2+]O   Ea = 30 ± 1 kcal/mol, ΔE = +12 ± 1 kcal/mol  ([1,3] hydrogen shift)
  CCOCC(O)NS   Ea = 57 ± 1 kcal/mol, ΔE = -28 ± 1 kcal/mol
  CCOCC(=N)S.O   Ea = 63 ± 1 kcal/mol, ΔE = -30 ± 1 kcal/mol  (loss of water)
  CCOCC=N.OS   Ea = 71 ± 2 kcal/mol, ΔE = -1 ± 1 kcal/mol
  CCOCC=[SH+].[NH-]O   Ea = 73 ± 2 kcal/mol, ΔE = +69 ± 2 kcal/mol  (dissociation)
  CCOC.ONC=S   Ea = 80 ± 1 kcal/mol, ΔE = +15 ± 1 kcal/mol
  CCOCC(S)[NH2+][O-]   Ea = 107 ± 1 kcal/mol, ΔE = +16 ± 1 kcal/mol  ([1,2] hydrogen shift)

Start: C=CC(Br)CO.ClCC1=CC1
  OC/C(Br)=C\CC1(CCl)CC1   Ea = 25 ± 1 kcal/mol, ΔE = -49 ± 1 kcal/mol  (addition)
  OC[C@H](Br)CC[C@H]1C/C1=C\Cl   Ea = 33 ± 1 kcal/mol, ΔE = -38 ± 1 kcal/mol  (addition)

Start: C=C(CC)S/C(O)=C/C=S
  C=C(CC)SC(=O)/C=C\S   Ea = 2 ± 1 kcal/mol, ΔE = -6 ± 1 kcal/mol  ([1,5] hydrogen shift)
  CCC(C)=S.O=C=CC=S   Ea = 35 ± 1 kcal/mol, ΔE = +19 ± 1 kcal/mol
  C#CCC.OC(=S)CC=S   Ea = 63 ± 1 kcal/mol, ΔE = +38 ± 1 kcal/mol
  C=C=CC.OC(=S)CC=S   Ea = 64 ± 1 kcal/mol, ΔE = +38 ± 1 kcal/mol

Start: FC1=C(F)C1.FC1=CCN=N1
  FC1=NN2C[C@H]1[C@]1(F)C[C@]21F   Ea = 15 ± 1 kcal/mol, ΔE = -49 ± 1 kcal/mol  ([4+2] cycloaddition)
  Fc1ccnn1[C@]1(F)C[C@H]1F   Ea = 23 ± 1 kcal/mol, ΔE = -79 ± 1 kcal/mol  (addition)

Start: ClC#CC1=N[C@H]2C[C@@H]12
  ClC#CC1=CCC=N1   Ea = 30 ± 2 kcal/mol, ΔE = -45 ± 1 kcal/mol  (ring opening)
  ClC#C[C@@]12C[C@@H]1C=N2   Ea = 42 ± 2 kcal/mol, ΔE = +2 ± 1 kcal/mol  ([1,3] shift of a group)
  ClC#C[C-]1CCC#[N+]1   Ea = 47 ± 1 kcal/mol, ΔE = +19 ± 2 kcal/mol
  ClC#Cc1ccc[nH]1   Ea = 66 ± 1 kcal/mol, ΔE = -63 ± 1 kcal/mol

Start: CSCC1=C=C=CCO1
  C=CC#CC(=O)CSC   Ea = 5 ± 1 kcal/mol, ΔE = -53 ± 1 kcal/mol  (ring opening)
  C#CC#CCSC.C=O   Ea = 27 ± 1 kcal/mol, ΔE = -8 ± 1 kcal/mol  (retro-[4+2] cycloaddition)
  CSCC1C#CC=CO1   Ea = 44 ± 1 kcal/mol, ΔE = -10 ± 1 kcal/mol  ([1,5] hydrogen shift)
  C=C1C#CC(SC)CO1   Ea = 45 ± 1 kcal/mol, ΔE = -13 ± 1 kcal/mol  ([1,5] shift of a group)
  CSCC12C=C1C=CO2   Ea = 53 ± 1 kcal/mol, ΔE = -15 ± 1 kcal/mol
  CS/C=C1/C#CCCO1   Ea = 53 ± 1 kcal/mol, ΔE = -15 ± 1 kcal/mol  ([1,5] hydrogen shift)

Start: C/C=C(/CC)C(N)C#CN
  C/C=C(CC)\C(N)=C/[C]N   Ea = 59 ± 1 kcal/mol, ΔE = -1 ± 1 kcal/mol  ([1,2] hydrogen shift)
  CC[C@H]1[C@H](C)[C@@]1(N)C#CN   Ea = 65 ± 1 kcal/mol, ΔE = 0 ± 1 kcal/mol
  C#CN.C/C=C(\C=N)CC   Ea = 71 ± 1 kcal/mol, ΔE = +15 ± 1 kcal/mol
  C/C=C(/CC)C1N/C1=C/N   Ea = 80 ± 1 kcal/mol, ΔE = +2 ± 1 kcal/mol

Start: CC(=O)B1CO1
  CCC(=O)B=O   Ea = 54 ± 1 kcal/mol, ΔE = -37 ± 1 kcal/mol
  CC1=[O+][BH-]1C=O   Ea = 62 ± 1 kcal/mol, ΔE = +18 ± 1 kcal/mol
  CC(=O)[BH-]1C=[O+]1   Ea = 62 ± 1 kcal/mol, ΔE = +22 ± 1 kcal/mol  ([1,2] hydrogen shift)
  C=C(O)B1CO1   Ea = 64 ± 1 kcal/mol, ΔE = +3 ± 1 kcal/mol  ([1,3] hydrogen shift)
  COB1CC1=O   Ea = 74 ± 1 kcal/mol, ΔE = +19 ± 1 kcal/mol

Start: C=N/C=C/C#N.N/C(=C/O)CO
  N#C/C=C/NCC(N)(C=O)CO   Ea = 14 ± 1 kcal/mol, ΔE = -35 ± 1 kcal/mol  (addition)
  N#C/C=C/NCO/C=C(/N)CO   Ea = 40 ± 1 kcal/mol, ΔE = -19 ± 1 kcal/mol  (addition)

Start: S=C1CC=NN1
  SC1=NN=CC1   Ea = 43 ± 1 kcal/mol, ΔE = +12 ± 1 kcal/mol  ([1,3] hydrogen shift)
  [S-]C1=CCN=[NH+]1   Ea = 47 ± 1 kcal/mol, ΔE = +34 ± 1 kcal/mol  ([1,2] hydrogen shift)
  Sc1ccn[nH]1   Ea = 49 ± 1 kcal/mol, ΔE = -7 ± 1 kcal/mol
  C#N.N=C1CS1   Ea = 68 ± 1 kcal/mol, ΔE = +28 ± 1 kcal/mol  (loss of hydrogen cyanide)
  S=C1C[C]NN1   Ea = 79 ± 1 kcal/mol, ΔE = +44 ± 1 kcal/mol  ([1,2] hydrogen shift)

Start: C=C(Cl)C(=C)OC(C)=S
  C=C=C(Cl)CSC(C)=O   Ea = 40 ± 1 kcal/mol, ΔE = +1 ± 1 kcal/mol  ([3,3] sigmatropic shift)
  C=C(Cl)C(=O)CC(C)=S   Ea = 51 ± 1 kcal/mol, ΔE = -8 ± 1 kcal/mol  ([1,3] shift of a group)
  CC12CC(Cl)=C(CS1)O2   Ea = 52 ± 1 kcal/mol, ΔE = +21 ± 1 kcal/mol
  CC12CC(=C(Cl)CS1)O2   Ea = 54 ± 1 kcal/mol, ΔE = +31 ± 1 kcal/mol
  C=C(Cl)C(C)=O.C=C=S   Ea = 59 ± 1 kcal/mol, ΔE = +18 ± 1 kcal/mol
  C=C(Cl)C1(C)CC(=S)O1   Ea = 62 ± 2 kcal/mol, ΔE = -5 ± 1 kcal/mol
  C=C1OC(=S)CC1(C)Cl   Ea = 67 ± 2 kcal/mol, ΔE = -20 ± 1 kcal/mol